Isomers by computed energy, eV (electronic energies, gas phase; best shapes found; ±0.02 eV)

C=C1OC=C(C)C1C#CC < C=C=C=C(C)/C=C(/C)C=O < C=C=C1[C@@H]2C(C)=CO[C@]12C < C#CC1=C(C)C1/C(C)=C\O
0.00, 0.34, 0.78, 1.68

---

CC/C(F)=N/C(=N/O)OC < C/C=C(\F)N/C(=N/O)OC < CCC1(F)[NH+]=C(OC)N1[O-] < CC/C(F)=[NH+]\C(=N\[O-])OC
0.00, 0.26, 0.90, 1.76

---

C=C[C@@]1(CC)NC[C@H](Cl)O1 < CCC1=CCNCC(Cl)O1 < C=C=C(CC)OC(Cl)CN
0.00, 0.33, 1.25

---

CC1C=C(S)CO1 < CO/C=C/C(C)=S < COC(C)C=C=S < COC(C)C#CS
0.00, 0.34, 0.84, 1.47

---

CC(C)(Cl)C(F)F < C[C@@H](F)[C@@](C)(F)Cl < CC(C)(F)C(F)Cl
0.00, 0.15, 0.21

---

C=C(O)C(=O)C(=N)NC < CNC(=N)C1(O)CC1=O < C=C(O)C1(O)N/C1=N\C
0.00, 1.35, 1.84